Calculated relative energies of isomers, eV (gas phase, electronic energies; best shapes found; ±0.018 eV)

C[C@H]1C[C@H]1[SiH2]Br  0.00
C=C(C)C([SiH3])Br  1.26
C=C([SiH3])C(C)Br  1.28
C/C=C(/[SiH3])CBr  1.28
C=CC(C)([SiH3])Br  1.33
C[C@H]1C[C@@]1([SiH3])Br  1.58